Computed barriers for different R in [R]C1=CC(=O)OC1=O with phosphaethene (addition) (gas phase, electronic energies; relative to separate molecules; lowest routes found; machine-learned potential, ±0.8 kcal/mol)

R = aminomethyl: C=P.NCC1=CC(=O)OC1=O → CPOC1=C=C(CN)C(=O)O1

| R | barrier (kcal/mol) | reaction energy (kcal/mol) |
|---|---|---|
| trifluoromethyl | 47 | 26 |
| methyl | 50 | 30 |
| ethyl | 50 | 30 |
| aminomethyl | 51 | 30 |
| dimethylphosphino | 52 | 32 |